[1,3] shift of a group, calculated reaction energy and barrier (electronic energies, gas phase; closed-shell steps only; from a machine-learned potential, ±0.6 kcal/mol)

reaction energy, barrier in kcal/mol
C/C=C/N(C=O)C(=N)F | CC(C=O)/C=N/C(=N)F | 8.9 | 57.9
CC(F)C(Br)(C=O)C=O | CC(F)O/C=C(\Br)C=O | 4.2 | 80.4
C=C(OC)OC#CCCBr | C=C(OC)C(=C=O)CCBr | -39.7 | 63.0
C=CC(C=S)(CF)C(=S)CF | FCC(=S)C/C=C(/C=S)CF | -11.3 | 52.8
N=C=C/C(Cl)=C/Br | N=C(Cl)C=C=CBr | 0.2 | 46.2
CN/C=C(\C)CBr | C=C(C)C(Br)NC | -1.5 | 20.0